Addition: 25 computed examples (electronic energies, gas phase; relative to separate molecules; closed-shell steps only)

(barrier, reaction energy; kcal/mol)
- BO.C=CC(=C)C → C=C(C)CCBO: 16.6 ± 0.5, -31.0 ± 0.5
- BO.C=CC(N)=O → NC(=O)CCBO: 17.4 ± 0.5, -38.4 ± 0.5
- C=COC(C)=O.O=CO → CC(=O)OC(C)OC=O: 29.1 ± 0.4, -20.7 ± 0.4
- C=CCCO.C=CO → O=CCCCCCO: 30.6 ± 0.3, -30.6 ± 0.3
- CC(=S)P(C)C.CNC1CCP1 → CN[C@H]1CCP1S[C@H](C)P(C)C: 31.1 ± 0.9, -33.1 ± 0.8
- C=CCc1ccccc1.C=P → C=PC(C)Cc1ccccc1: 34.2 ± 0.8, -28.1 ± 0.8
- C=Cc1ccco1.Cl → C=C[C@H]1C=C[C@H](Cl)O1: 34.9 ± 0.6, +4.1 ± 0.6
- C=CCCO.Oc1ccccc1 → C[C@H](CCO)[C@H]1C=CC=CC1=O: 37.5 ± 0.5, -4.3 ± 0.5
- C#[N+][O-].C=CC(=O)O → C=CC(=O)O/C=[NH+]/[O-]: 39.6 ± 0.6, -6.5 ± 0.6
- C=Cc1ccccc1.[SiH4] → C/C=C1/C=CC=CC1[SiH3]: 39.7 ± 0.6, -1.5 ± 0.6
- C=C[SiH3].c1cc[nH]c1 → C=C[SiH2]C1C=CCN1: 39.7 ± 0.6, +1.0 ± 0.6
- C#N.C=CNC(C)=O → CC(=O)/N=C\CC=N: 40.9 ± 0.6, -1.0 ± 0.6
- C=C[SiH3].NO → CC([SiH3])ON: 47.1 ± 0.4, -14.5 ± 0.4
- C=CC(N)=O.[SiH4] → CC([SiH3])C(N)=O: 47.3 ± 0.4, -31.0 ± 0.4
- C=CCOC.[SiH4] → COCCC[SiH3]: 52.4 ± 0.5, -32.0 ± 0.4
- C/C(N)=C/C=N.C[C@H]1CS[C@@H]1Br → C[C@@]1([C@@](C)(N)/C=C\N)CS[C@@H]1Br: 53.1 ± 0.8, -2.9 ± 0.8
- C=COC.c1c[nH]cn1 → COCCC1C=NC=N1: 54.5 ± 0.6, -5.7 ± 0.6
- CC(N)C=O.SC1CC=CC1 → C[C@H](C=O)N[C@@H]1CC[C@H](S)C1: 58.3 ± 0.8, -16.6 ± 0.8
- C=Cc1ccncc1.F → FC/C=C1/C=CN=CC1: 62.3 ± 0.7, +19.8 ± 0.6
- C#N.C=C[Si](C)(C)C → CC(C#N)[Si](C)(C)C: 65.1 ± 0.6, -33.8 ± 0.6
- C=CC1N[SiH2]1.C=CNC(C)=N → C=CC1[SiH2]N1CCNC(C)=N: 66.2 ± 0.8, -15.0 ± 0.8
- C=CB(O)O.C=COC → C=CB(O)OCCOC: 66.2 ± 0.6, -6.5 ± 0.6
- C=Cc1ccc(Cl)cc1.O → OC/C=C1/C=CC(Cl)=CC1: 68.5 ± 0.7, +21.1 ± 0.7
- C#N.C=CCOC → COCCCC#N: 73.0 ± 0.5, -33.5 ± 0.5
- C=CCC#N.CN → CC(CN)CC#N: 89.3 ± 0.5, -28.6 ± 0.5